Computed activation energies (electronic energies, gas phase; relative to separate molecules; ±1 kcal/mol)

product, barrier (kcal/mol)

Start: Cc1ncnoc1=O.Sc1ccco1
CC1=N[C@@H]([C@@H]2C=COC2=S)NOC1=O	19
C[C@@]12N=CN(OC1=O)[C@@H]1OC(S)=C[C@@H]12	26
C=C1NC=NOC1=O.S=C1C=CCO1	27
CC1=N[C@@H]2N(OC1=O)[C@@H]1C=C[C@@]2(S)O1	27
C[C@@H]1C(=O)ON=CN1[C@@H]1C=COC1=S	33
C=C1C(=O)ON=CN1C1(S)CC=CO1	42
Cc1nc(C2(S)C=CCO2)noc1=O	51